Easiest reactions found, calculated (gas phase, no zero-point energy; reactants and products apart; closed-shell steps only)

reaction, barrier, reaction energy (kJ/mol)
CS.N#CCCN=C=S >> CS/C(S)=N\CCC#N  128 ± 3  -29 ± 3
CS.N#CCCN=C=S >> CSC(=N)CCN=C=S  200 ± 3  -52 ± 3
CS.N#CCCN=C=S >> C/N=C(\S)CCN=C=S  366 ± 9  -29 ± 3
CS.S=C=NCC1CCC1 >> CS/C(S)=N\CC1CCC1  130 ± 3  -14 ± 3
CS.S=C=NCC1CCC1 >> CSC(=S)NCC1CCC1  140 ± 3  -75 ± 3
CS.S=C=NCC1CCC1 >> CSS.[C-]#[N+]CC1CCC1  240 ± 3  72 ± 3
CS.S=C=NCC1CCC1 >> SC/C(S)=N/CC1CCC1  324 ± 3  -20 ± 3
C=CCN=C=S.CS >> C=CC/N=C(/S)SC  132 ± 2  -16 ± 2
C=CCN=C=S.CS >> CSC(C)CN=C=S  187 ± 2  -109 ± 2
C#CCCN=C=S.CS >> C=C(CCN=C=S)SC  211 ± 3  -167 ± 3
C#CCCN=C=S.CS >> C[S+]1C[C-]1CCN=C=S  235 ± 9  81 ± 3
CS.O=CCN=C=S >> CSC(O)CN=C=S  134 ± 2  -71 ± 2
CS.O=CCN=C=S >> CN=C=S.CSC=O  268 ± 2  -40 ± 2
CS.[SiH3]CN=C=S >> CS/C(S)=N\C[SiH3]  127 ± 2  -23 ± 2
CS.[SiH3]CN=C=S >> CSC(=S)NC[SiH3]  133 ± 2  -78 ± 2
CS.[SiH3]CN=C=S >> CSS.[C-]#[N+]C[SiH3]  246 ± 2  70 ± 2
CS.[SiH3]CN=C=S >> CN=C=S.CS[SiH3]  255 ± 2  -69 ± 2
CS.[SiH3]CN=C=S >> CS/C(S)=N/C[SiH3]  299 ± 2  -29 ± 2
CS.CS(=O)CN=C=S >> CS(=O)C/N=C(/S)CS  326 ± 3  -26 ± 3
CS.NC(=O)CN=C=S >> CSC(=S)NCC(N)=O  133 ± 3  -91 ± 3
CS.NC(=O)CN=C=S >> CSC(N)(O)CN=C=S  144 ± 3  6 ± 3
CS.NC(=O)CN=C=S >> CSC(=O)CN=C=S.N  155 ± 3  16 ± 3
CS.NC(=O)CN=C=S >> NC(=O)C/N=C(/S)CS  320 ± 3  -17 ± 3
CS.FCCN=C=S >> CS/C(S)=N\CCF  128 ± 2  -24 ± 2
CC(=O)CN=C=S.CS >> CSC(=S)NCC(C)=O  131 ± 3  -96 ± 3
CN=C=S.CS >> C/N=C(/S)SC  129 ± 2  -18 ± 2
CN=C=S.CS >> CNC(=S)SC  135 ± 2  -81 ± 2
CN=C=S.CS >> C/N=C(\S)SC  305 ± 2  -29 ± 2
CN=C=S.CS >> C/N=C(/S)CS  320 ± 2  -7 ± 2
CC(=O)NCN=C=S.CS >> CSC(C)(O)NCN=C=S  156 ± 3  21 ± 3